Computed reactant, transition state and product (gas phase, electronic energies; ±3 kJ/mol)

CO/C(C)=C(/C)N → [CH2-]/C([NH3+])=C(\C)OC ([1,3] hydrogen shift)

Start (Å)
C 1.80 1.39 0.89
O 1.50 0.15 0.27
C 0.14 -0.18 0.28
C -0.50 -0.24 1.63
C -0.39 -0.51 -0.90
C -1.79 -0.98 -1.11
N 0.40 -0.54 -2.06
H 2.86 1.57 0.73
H 1.60 1.36 1.97
H 1.22 2.20 0.45
H -1.49 -0.69 1.58
H -0.61 0.75 2.08
H 0.11 -0.84 2.31
H -1.79 -2.00 -1.50
H -2.39 -0.96 -0.20
H -2.30 -0.35 -1.85
H -0.08 -0.19 -2.88
H 1.29 -0.09 -1.93

Saddle point (Å), 315 kJ/mol above the start
C 1.77 1.51 0.74
O 1.37 0.24 0.25
C 0.01 -0.03 0.35
C -0.63 0.13 1.69
C -0.59 -0.57 -0.71
C -1.77 -1.39 -0.97
N 0.20 -0.74 -1.97
H 2.82 1.62 0.50
H 1.64 1.59 1.82
H 1.20 2.31 0.25
H -1.66 -0.21 1.63
H -0.63 1.16 2.03
H -0.10 -0.47 2.44
H -0.59 -1.64 -2.10
H -2.28 -1.81 -0.11
H -2.48 -0.91 -1.65
H 0.13 0.04 -2.61
H 1.17 -0.97 -1.80

Product (Å), 263 kJ/mol from the start
C 1.86 1.40 0.53
O 1.33 0.13 0.22
C -0.09 0.06 0.38
C -0.59 0.01 1.78
C -0.74 -0.60 -0.64
C -1.90 -1.35 -0.76
N 0.05 -0.50 -1.91
H 2.93 1.36 0.33
H 1.71 1.64 1.59
H 1.39 2.18 -0.07
H -1.68 0.05 1.77
H -0.23 0.84 2.38
H -0.30 -0.92 2.29
H 0.04 -1.40 -2.38
H -2.47 -1.59 0.12
H -2.40 -1.42 -1.72
H -0.32 0.22 -2.53
H 1.00 -0.24 -1.60

Bond lengths, start to saddle to product (Å; atoms in order): C6–H14 1.09, 1.65, 2.52; N7–H14 2.69, 1.20, 1.02


CCC1(C)OCCN(Cl)S1 → CCC1(C)OCC[N+]1=S.[Cl-] (loss of chloride)

Start (Å)
C 1.35 1.97 0.37
C 1.21 0.68 -0.42
C -0.25 0.29 -0.69
C -0.93 1.20 -1.69
O -1.05 0.33 0.48
C -0.66 -0.57 1.50
C -0.72 -2.03 1.07
N 0.25 -2.22 -0.01
Cl 0.29 -3.91 -0.43
S -0.32 -1.38 -1.44
H 2.40 2.21 0.51
H 0.89 2.82 -0.14
H 0.89 1.89 1.35
H 1.71 -0.13 0.09
H 1.69 0.77 -1.39
H -1.96 0.89 -1.84
H -0.93 2.22 -1.30
H -0.40 1.19 -2.64
H -1.36 -0.40 2.32
H 0.35 -0.34 1.85
H -0.42 -2.65 1.91
H -1.73 -2.30 0.76

Saddle point (Å), 225 kJ/mol above the start
C 1.50 1.88 0.69
C 1.13 0.71 -0.25
C -0.34 0.73 -0.44
C -0.91 1.52 -1.55
O -1.19 0.27 0.38
C -0.84 -0.76 1.37
C -0.88 -2.09 0.66
N 0.06 -1.95 -0.46
Cl 1.48 -3.56 0.04
S -0.62 -2.03 -1.95
H 2.58 1.91 0.80
H 1.16 2.84 0.30
H 1.06 1.74 1.68
H 1.46 -0.25 0.14
H 1.59 0.85 -1.22
H -1.99 1.63 -1.45
H -0.41 2.48 -1.62
H -0.69 0.96 -2.46
H -1.59 -0.65 2.14
H 0.16 -0.54 1.76
H -0.54 -2.85 1.36
H -1.89 -2.33 0.32

Product (Å), 40 kJ/mol from the start
C 1.67 2.08 -0.19
C 1.45 0.61 -0.50
C 0.06 0.13 -0.13
C -1.04 0.94 -0.81
O -0.10 0.14 1.26
C -1.03 -0.88 1.65
C -1.21 -1.80 0.44
N -0.16 -1.33 -0.50
Cl 1.53 -2.38 0.68
S -0.15 -1.83 -2.04
H 2.72 2.34 -0.35
H 1.07 2.73 -0.83
H 1.43 2.30 0.85
H 2.16 -0.01 0.06
H 1.60 0.41 -1.56
H -2.03 0.52 -0.59
H -1.01 1.95 -0.42
H -0.90 0.95 -1.88
H -1.97 -0.44 1.96
H -0.58 -1.41 2.49
H -1.05 -2.85 0.65
H -2.17 -1.65 -0.05

Changing bonds at start, saddle and product (Å; atoms numbered as listed): C3–S10 1.83, 3.16, 2.75; N8–Cl9 1.74, 2.20, 2.31; C3–N8 2.65, 2.71, 1.52